Calculated reactions (electronic energies, gas phase; relative to the pair in contact; closed-shell steps only; from a machine-learned potential)

O=C1C=CC(=O)[C:1](CC(=O)O)=C1.[O-]P(O)(O)=[O:2]>>O=C(O)C[C:1]1([O:2]P(=O)(O)O)C=C([O-])C=CC1=O
formed C1–O2
Ea = 0.97 ± 0.05 eV

* * *

C=[NH2+:2].Nc1ccc(C2=CC(=[O:1])C=CC2=O)cc1>>C=[NH:2].[NH2+]=C1C=CC(=C2C=C([OH:1])C=CC2=O)C=C1
broken N2–H3; formed O1–H3
Ea = 0.06 ± 0.05 eV

* * *

CCC1=CC(=O)[CH:1]=CC1=O.[O-]N=[O:2]>>CCC1=CC(=O)[CH:1]([O:2]N=O)C=C1[O-]
formed C1–O2
Ea = 0.49 ± 0.04 eV

CCC1=[CH:3]C(=O)C=[CH:2][C:1]1=O.[O-][N:5]=[O:4]>>CCC1=[C:1]([O-])[O:4][CH:2]=CC(=O)[CH:3]1[N:5]=O
broken C1–C2, O4–N5; formed C1–O4, C2–O4, C3–N5
Ea = 2.97 ± 0.04 eV

* * *

O=C1C=CC(=O)C([S:1](=O)(=O)[CH3:2])=C1.[Br-:3]>>O=C1C=CC(=O)C([S:1](=O)[O-])=C1.[CH3:2][Br:3]
broken S1–C2; formed C2–Br3
Ea = 1.74 ± 0.04 eV

* * *

N#Cc1ccc(C2=CC(=O)C=[CH:2][C:1]2=O)cc1.[Cl-:3]>>N#Cc1ccc(C(/C=C([O-])\C=[CH:2]/[Cl:3])=[C:1]=O)cc1
broken C1–C2; formed C2–Cl3
Ea = 3.05 ± 0.10 eV

* * *

CC(C)(C)C1=CC(=O)C=[CH:2][C:1]1=O.[Cl-:3]>>CC(C)(C)C(/C=C([O-])\C=[CH:2]\[Cl:3])=[C:1]=O
broken C1–C2; formed C2–Cl3
Ea = 3.02 ± 0.05 eV

CC(C)(C)C1=C[C:2](=O)[CH:1]=CC1=O.[Cl-:3]>>CC(C)(C)/C(C=[C:2]=O)=C([O-])/C=[CH:1]\[Cl:3]
broken C1–C2; formed C1–Cl3
Ea = 3.28 ± 0.10 eV

* * *

O=C1C=C[C:1](=O)[C:2](CO)=C1.[Br-:3]>>O=[C:1]=C/C=C([O-])\C=[C:2](\CO)[Br:3]
broken C1–C2; formed C2–Br3
Ea = 3.62 ± 0.05 eV

* * *

CCC1=C[C:1](=O)C=CC1=O.[F-:2]>>CCC1=C[C:1]([O-])([F:2])C=CC1=O
formed C1–F2
Ea = 0.32 ± 0.03 eV

* * *

C(=NCCc1ccccc1)=[NH:1].C=[N+]([O-])[O-:2]>>C(=NCCc1ccccc1)=[N-:1].[CH2-][N+](=O)[OH:2]
broken N1–H3; formed H3–O2
Ea = 0.08 ± 0.05 eV

* * *

C[S-:2].O=C1C=CC(=O)[CH:1]=C1C1CCC1>>C[S:2][CH:1]1C(=O)C=CC([O-])=C1C1CCC1
formed C1–S2
Ea = 0.03 ± 0.04 eV

* * *

O=C1C=C(c2ccc(Cl)cc2)[C:1](=O)[CH:2]=C1.[Br-:3]>>O=[C:1]=C(/C=C([O-])\C=[CH:2]/[Br:3])c1ccc(Cl)cc1
broken C1–C2; formed C2–Br3
Ea = 3.39 ± 0.11 eV

* * *

C[NH+:1](/C=C/C1CC1)[CH3:2].[NH3:3]>>C[NH:1]/C=C/C1CC1.[CH3:2][NH3+:3]
broken N1–C2; formed C2–N3
Ea = 3.31 ± 0.03 eV

C[NH+:3](C)/[CH:2]=[CH:1]/C1CC1.[NH3:4]>>C[N:3](C)[CH:2]([CH2:1]C1CC1)[NH3+:4]
broken N3–H5; formed C1–H5, C2–N4
Ea = 3.31 ± 0.03 eV